Addition: 10 computed examples (gas phase, electronic energies; relative to separate molecules; closed-shell steps only)

(barrier; kJ/mol)
BO.CC(C)(C)/C=C/CCl | CC(C)(C)C(BO)CCCl | 77 ± 3
C=CCCl.[N-]=[N+]=N | CC(CCl)N=[N+]=[N-] | 101 ± 2
Br.Cl/C=C\CCl | ClCC(Br)CCl | 162 ± 2
FC/C=C/CCl.O=CO | OC(O)C(/C=C\F)CCl | 186 ± 3
F.FC(F)(F)/C=C/CCl | FC(CCl)CC(F)(F)F | 198 ± 3
COC/C=C/CCl.S | COCC(S)CCCl | 199 ± 2
CS.F/C=C\CCl | CSC(F)CCCl | 200 ± 2
CP(C)/C=C/CCl.NN | CP(C)C(CCCl)NN | 202 ± 9
COC(=O)/C=C/CCl.CS | COC(=O)CC(CCl)SC | 207 ± 3
CO.Cl/C=C\CCl | COC(CCl)CCl | 225 ± 2